Isomers by computed energy, kcal/mol (gas phase, no zero-point energy; best shapes found)

N=CC(Cl)/C=N/c1ccco1  0
N=CC(Cl)/C=N/C#CCC=O  39 ± 1
N=CC(Cl)CN=C=C=CC=O  41 ± 1
N=CC(Cl)/C=N/C#C/C=C/O  43 ± 1
N=CC(Cl)/C=N/C1=C=CCO1  65 ± 1
N=C[C@H](Cl)[C@H]1N=C=C2C[C@@H]2O1  76 ± 1

CC(=N)C1=NOCC1C  0
C=C(C)/C(N=O)=C(/C)N  21 ± 1
CC(=N)C(N=O)=C(C)C  26 ± 1
CC1=C(N=O)C(C)(N)C1  39 ± 2

C/C=C/C(C)=C(/[SiH3])CC  0
C/C=C([SiH3])/C(C)=C/CC  3 ± 1
C/C=C\C(C)=C(\[SiH3])CC  3 ± 1
C=C1[C@H](CC)[C@@]1([SiH3])CC  20 ± 1

CC1=NNCC1  0
C=C/C(C)=N\N  15 ± 1
C/C=C(/C)N=N  18 ± 1